Easiest reactions found, calculated (electronic energies, gas phase; from a machine-learned potential, ±3 kJ/mol)

reaction, barrier, reaction energy (kJ/mol)
C#C[C@]1(CO)C[C@]1(N)O>>C=C=C(CO)CC(N)=O,88,-151
C#C[C@]1(CO)C[C@]1(N)O>>C#CC(C)(CO)C(N)=O,177,-148
C#C[C@]1(CO)C[C@]1(N)O>>C#C[C@]1(CO)C[C@]1([NH3+])[O-],190,130